Computed reactions, easiest found (electronic energies, gas phase; relative to separate molecules; products apart, ions in contact; closed-shell steps only)

{
 "reactant": "C=COCCN.CSC(C)=C=N",
 "reactions_kcal_mol": [
  {
   "product": "CS[C@](C)(C#N)[C@H](C)OCCN",
   "barrier": 18.9,
   "reaction_energy": -45.4,
   "error": 0.8,
   "type": "addition"
  }
 ]
}

* * *

{
 "reactant": "C=CC1NSC1=O",
 "reactions_kcal_mol": [
  {
   "product": "C=CC=N.O=C=S",
   "barrier": 48.7,
   "reaction_energy": -21.6,
   "error": 2.1,
   "type": "retro-[2+2] cycloaddition"
  },
  {
   "product": "C=CC(=C=O)NS",
   "barrier": 63.0,
   "reaction_energy": 16.0,
   "error": 0.5
  },
  {
   "product": "C=C[C@H]1N2S[C@]12O",
   "barrier": 84.6,
   "reaction_energy": 36.8,
   "error": 0.5
  }
 ]
}

* * *

{
 "reactant": "C=C(O)C(C)NS",
 "reactions_kcal_mol": [
  {
   "product": "CC(=O)C(C)NS",
   "barrier": 58.9,
   "reaction_energy": -11.2,
   "error": 0.5,
   "type": "[1,3] hydrogen shift"
  },
  {
   "product": "C#CC(C)NS.O",
   "barrier": 84.3,
   "reaction_energy": 30.9,
   "error": 0.5,
   "type": "loss of water"
  },
  {
   "product": "C=C=O.CCNS",
   "barrier": 90.8,
   "reaction_energy": 17.7,
   "error": 0.5,
   "type": "loss of ketene"
  }
 ]
}

* * *

{
 "reactant": "C=C1C(C(C)C)N1C",
 "reactions_kcal_mol": [
  {
   "product": "C/N=C1\\CC1C(C)C",
   "barrier": 40.6,
   "reaction_energy": -4.7,
   "error": 2.1,
   "type": "[1,3] shift of a group"
  },
  {
   "product": "[CH2-][N+]1=C(C)C1C(C)C",
   "barrier": 57.3,
   "reaction_energy": 30.5,
   "error": 0.6,
   "type": "[1,4] hydrogen shift"
  },
  {
   "product": "C=CC(N=C)C(C)C",
   "barrier": 63.8,
   "reaction_energy": -18.6,
   "error": 0.6
  },
  {
   "product": "C#CC(NC)C(C)C",
   "barrier": 83.9,
   "reaction_energy": -2.1,
   "error": 2.1
  }
 ]
}

* * *

{
 "reactant": "O=CCC(O)CC(=O)O",
 "reactions_kcal_mol": [
  {
   "product": "C=CO.O=CCC(=O)O",
   "barrier": 42.0,
   "reaction_energy": 27.9,
   "error": 0.4
  },
  {
   "product": "OC1=C[C@H](O)C[C@H](O)O1",
   "barrier": 46.0,
   "reaction_energy": 17.1,
   "error": 0.5
  },
  {
   "product": "C=C(O)O.O=CCC=O",
   "barrier": 47.8,
   "reaction_energy": 45.6,
   "error": 0.4
  },
  {
   "product": "OC1C=COC(O)(O)C1",
   "barrier": 49.7,
   "reaction_energy": 13.0,
   "error": 0.4
  },
  {
   "product": "O=C(O)C[C@H]1C[C@@H](O)O1",
   "barrier": 56.3,
   "reaction_energy": 13.2,
   "error": 0.4
  },
  {
   "product": "O.O=CC/C=C\\C(=O)O",
   "barrier": 56.4,
   "reaction_energy": 16.5,
   "error": 0.4,
   "type": "loss of water"
  },
  {
   "product": "O.O=C/C=C/CC(=O)O",
   "barrier": 62.4,
   "reaction_energy": 14.1,
   "error": 0.4,
   "type": "loss of water"
  },
  {
   "product": "O=CCC(O)C=C(O)O",
   "barrier": 78.0,
   "reaction_energy": 25.9,
   "error": 0.4,
   "type": "[1,3] hydrogen shift"
  },
  {
   "product": "CC(O)CC=O.O=C=O",
   "barrier": 79.4,
   "reaction_energy": -4.7,
   "error": 0.4,
   "type": "loss of carbon dioxide"
  },
  {
   "product": "CC(=O)O.O=CCC=O",
   "barrier": 94.2,
   "reaction_energy": 18.7,
   "error": 0.4,
   "type": "loss of acetic acid"
  }
 ]
}

* * *

{
 "reactant": "N=C1C(=S)C1O.NC(N)(Br)N=S",
 "reactions_kcal_mol": [
  {
   "product": "NC(=[N+]=S)N[C@]1(N)C(=S)[C@@H]1O.[Br-]",
   "barrier": 32.4,
   "reaction_energy": -34.9,
   "error": 2.2
  }
 ]
}